Computed reactions, easiest found (electronic energies, gas phase; products apart; closed-shell steps only; ±0.5 kcal/mol)

reaction, reaction energy, barrier (kcal/mol)
CC1OCN=C1N>>CC1OCNC1=N  5.6  56.5
CC1OCN=C1N>>C=NC(N)C(C)=O  13.0  64.6
CC1OCN=C1N>>C=NC(C)(N)C=O  16.7  69.0
CC1OCN=C1N>>C.Nc1cocn1  10.1  76.2